Loss of hydrogen chloride, calculated barrier and reaction energy (gas phase, electronic energies; products apart; closed-shell steps only)

(barrier, reaction energy; kcal/mol)
CO[C@H](C)[C@@](O)(Cl)SC → COC(C)C(=O)SC.Cl: 22.8 ± 0.6, -2.4 ± 0.6
CC[C@]1(N=O)OCN[C@@H]1Cl → CCC1(N=O)C=NCO1.Cl: 27.4 ± 0.7, 10.7 ± 0.7
O=C(Cl)CNS → Cl.O=C1CNS1: 37.6 ± 0.4, 14.9 ± 0.4
C[C@H]1C=C[C@](C)(Cl)C1=S → C=C1C=CC(C)C1=S.Cl: 42.2 ± 0.7, 12.5 ± 0.6
CC(C)/C(Br)=C(/N)Cl → CC(C)C(Br)=C=N.Cl: 45.2 ± 0.6, 26.8 ± 0.6
CC1=C([C@H](Cl)C#C[C@H](S)Cl)C1 → CC1=C(C=C=C=C(S)Cl)C1.Cl: 50.5 ± 0.8, 14.0 ± 0.8
CBCC(Cl)C#N → CB/C=C/C#N.Cl: 55.0 ± 0.5, 10.6 ± 0.5
CCCNC(=O)C(C)Cl → C=CC(=O)NCCC.Cl: 56.1 ± 0.6, 20.1 ± 0.6
CC/N=N/C(Cl)OC → CCN1COC=N1.Cl: 58.4 ± 2.1, -5.4 ± 0.6
CC1=C(N=O)C(C)(Cl)C1 → CC1=CC(C)=C1N=O.Cl: 59.9 ± 2.1, 45.1 ± 2.1
C=C(Cl)C/C(Cl)=C/C → C=C=C/C(Cl)=C/C.Cl: 72.4 ± 0.6, 28.2 ± 0.6
C[Si](C)(Cl)CC1CC1 → C[Si](C)=CC1CC1.Cl: 78.4 ± 0.6, 79.3 ± 0.6